Partners for CC(Br)=C=O: lowest computed barriers found (electronic energies, gas phase; relative to separate molecules; closed-shell steps only; machine-learned potential, ±0.02 eV)

| partner | products | barrier (eV) | reaction energy (eV) |
|---|---|---|---|
| trimethylphosphine | CC(Br)C(=O)CP(C)C | 2.40 | -1.54 |
| ethanol | CCO/C(O)=C(/C)Br | 1.08 | -0.80 |
| hydroxylamine | CC(Br)C(=O)[NH2+][O-] | 0.56 | -0.54 |
| dimethylborane | CB(C)O/C=C(\C)Br | 0.35 | -2.72 |
| hydrogen bromide | CC(Br)C(=O)Br | 0.54 | -1.44 |
| phosphaethene | CC1(Br)PCC1=O | 0.57 | -1.94 |
| hydrogen chloride | CC(Br)C(=O)Cl | 0.76 | -1.38 |
| nitrone | CC1=C(Br)OCN(C)O1 | 1.16 | -1.07 |
| phosphine | CC(P)(Br)C=O | 1.53 | -1.36 |
| boron trifluoride | CC(Br)(B(F)F)C(=O)F | 0.62 | -0.01 |